Easiest reactions found, calculated (electronic energies, gas phase; relative to the pair in contact; products in contact; closed-shell steps only)

Reactions of N#CC1=CCC1.[Br-]

| product | reaction energy (kJ/mol) | barrier (kJ/mol) | kind |
|---|---|---|---|
| N#C/[C-]=C/CCBr | 132 ± 2 | 168 ± 2 |  |
| [CH-]=C(C#N)CCBr | 176 ± 2 | 204 ± 2 |  |
| BrC1=CCC1.[C-]#N | 185 ± 2 | 280 ± 2 | substitution at carbon |
| [CH2-]C/C(C#N)=C\Br | 257 ± 3 | 312 ± 9 |  |

Reactions of ClCC1=CCC1.[F-]

| product | reaction energy (kJ/mol) | barrier (kJ/mol) | kind |
|---|---|---|---|
| C=C1CCC1F.[Cl-] | -112 ± 2 | 41 ± 2 |  |
| [CH2-]C/C=C(\F)CCl | 139 ± 9 | 272 ± 2 |  |

Reactions of N#Cc1ccc(C2=CCC2)cc1.[Cl-]

| product | reaction energy (kJ/mol) | barrier (kJ/mol) | kind |
|---|---|---|---|
| [CH2-]C/C(=C/Cl)c1ccc(C#N)cc1 | 265 ± 9 | 306 ± 9 |  |
| [CH2-]C/C(=C\Cl)c1ccc(C#N)cc1 | 250 ± 9 | 321 ± 9 |  |
| Cl.[CH-]=C(C=C)c1ccc(C#N)cc1 | 251 ± 4 | 358 ± 4 |  |
| [CH-]=C(CCCl)c1ccc(C#N)cc1 | 209 ± 4 | 369 ± 4 |  |

Reactions of C=[NH2+].N#Cc1ccc(C2=CCC2)cc1

| product | reaction energy (kJ/mol) | barrier (kJ/mol) | kind |
|---|---|---|---|
| N#CC1=C[C@@H]2C[NH2+][C@H]1C=C2C1=CCC1 | 24 ± 4 | 84 ± 4 | [4+2] cycloaddition |

Reactions of O=[N+]=O.OC1=CCC1

| product | reaction energy (kJ/mol) | barrier (kJ/mol) | kind |
|---|---|---|---|
| O=[N+]([O-])C1CCC1=[OH+] | -201 ± 2 | 5 ± 2 | addition |

Reactions of N#CCC1=CCC1.[OH-]

| product | reaction energy (kJ/mol) | barrier (kJ/mol) | kind |
|---|---|---|---|
| N#CCC1=C[CH-]C1.O | -11 ± 2 | 18 ± 2 | hydrogen transfer between molecules |
| N#CCC1=CC[CH-]1.O | -5 ± 2 | 19 ± 2 | hydrogen transfer between molecules |

Reactions of C1=CCC1.[Cl-]

| product | reaction energy (kJ/mol) | barrier (kJ/mol) | kind |
|---|---|---|---|
| [CH-]=CCCCl | 199 ± 1 | 227 ± 2 |  |
| [CH2-]C/C=C/Cl | 237 ± 1 | 307 ± 1 |  |
| [CH2-]C/C=C\Cl | 239 ± 2 | 352 ± 9 |  |

Reactions of CS(=O)(=O)C1=CCC1.C[O-]

| product | reaction energy (kJ/mol) | barrier (kJ/mol) | kind |
|---|---|---|---|
| C=S(=O)([O-])C1=CCC1.CO | -17 ± 3 | 8 ± 3 | hydrogen transfer between molecules |
| CO.CS(=O)(=O)C1=[C-]CC1 | 13 ± 3 | 19 ± 3 | hydrogen transfer between molecules |
| COC1CCC1=S(C)(=O)[O-] | -64 ± 3 | 26 ± 3 | addition |
| [CH2-]/C(=C\COC)S(C)(=O)=O | -67 ± 3 | 167 ± 3 |  |